Calculated reactions (gas phase, electronic energies; closed-shell steps only; ±0.8 kcal/mol)

Reactions of C=C(C)Cc1cccc(Cl)c1
1. C=C(C)/C=C1\C=C(Cl)C=CC1; barrier 89.3 kcal/mol
2. C=C(C)/C=C1/C=CC=C(Cl)C1; barrier 94.7 kcal/mol

Reactions of CP(C)(=O)c1cccc(CC2CC2)c1
1. C=P(C)(O)c1cccc(CC2CC2)c1; barrier 57.8 kcal/mol